Calculated start, saddle point and product (gas phase, no zero-point energy; from a machine-learned potential, ±0.6 kcal/mol)

C[C@H]1C[C@@]12CC[C@@H]2[SiH3] → C/C=C/[C@H]1CC[C@@H]1[SiH3]

Start (Å)
C -2.466 -1.078 0.665
C -1.660 -0.105 -0.151
C -1.121 1.145 0.502
C -0.191 0.047 0.086
C 0.670 -0.861 0.961
C 1.581 -1.111 -0.265
C 0.886 0.072 -1.010
Si 1.900 1.639 -1.034
H -2.382 -2.094 0.278
H -3.521 -0.804 0.668
H -2.125 -1.085 1.700
H -1.973 0.008 -1.182
H -1.309 1.269 1.560
H -1.117 2.062 -0.071
H 1.178 -0.316 1.756
H 0.181 -1.736 1.386
H 2.654 -1.024 -0.094
H 1.381 -2.067 -0.744
H 0.525 -0.166 -2.013
H 1.093 2.793 -1.483
H 2.404 1.914 0.329
H 3.058 1.492 -1.944

Saddle point (Å), 69.6 kcal/mol above the start
C -3.357 0.046 1.387
C -2.127 -0.559 0.794
C -1.084 0.247 0.251
C 0.233 -0.232 -0.147
C 0.873 -1.568 0.073
C 2.058 -1.069 -0.796
C 1.236 0.207 -1.181
Si 2.085 1.862 -0.983
H -4.254 -0.476 1.050
H -3.456 1.093 1.099
H -3.363 0.004 2.481
H -1.898 -1.591 1.038
H -0.388 0.567 1.139
H -1.382 1.196 -0.193
H 1.099 -1.870 1.097
H 0.303 -2.381 -0.399
H 2.943 -0.842 -0.203
H 2.342 -1.707 -1.629
H 0.828 0.136 -2.200
H 1.113 2.969 -1.103
H 2.722 1.925 0.348
H 3.123 2.036 -2.023

Product (Å), -7.2 kcal/mol from the start
C -3.530 -0.186 0.633
C -2.077 -0.539 0.645
C -1.086 0.339 0.480
C 0.365 0.009 0.481
C 0.850 -1.454 0.442
C 2.001 -1.007 -0.483
C 1.178 0.266 -0.831
Si 2.069 1.891 -1.019
H -4.062 -0.751 -0.134
H -3.674 0.875 0.439
H -3.998 -0.426 1.588
H -1.830 -1.583 0.806
H 0.861 0.532 1.306
H -1.335 1.386 0.327
H 1.103 -1.932 1.385
H 0.141 -2.079 -0.102
H 2.895 -0.759 0.088
H 2.276 -1.663 -1.306
H 0.529 0.062 -1.686
H 1.118 3.021 -1.084
H 2.940 2.080 0.163
H 2.911 1.915 -2.234

Bond lengths, start to saddle to product (Å; atoms in order): C2–C4 1.50, 2.56, 2.51; C3–H13 1.08, 1.17, 2.12; C4–H13 2.22, 1.64, 1.10


C[C@@H]1OC(C)(C)[C@@H]1O → CC(C)=CO.CC=O (retro-[2+2] cycloaddition)

Start (Å)
C 1.254 0.755 -2.034
C 1.115 -0.124 -0.823
O -0.063 -0.959 -0.878
C -0.546 -0.460 0.404
C -1.919 0.149 0.260
C -0.507 -1.558 1.442
C 0.635 0.523 0.491
O 0.229 1.871 0.429
H 1.342 0.133 -2.924
H 2.149 1.375 -1.959
H 0.386 1.400 -2.139
H 2.007 -0.742 -0.684
H -1.910 0.957 -0.467
H -2.267 0.544 1.214
H -2.611 -0.623 -0.075
H 0.485 -2.007 1.487
H -0.758 -1.162 2.427
H -1.224 -2.337 1.186
H 1.290 0.354 1.348
H 1.003 2.427 0.527

Saddle point (Å), 59.3 kcal/mol above the start
C 1.553 0.759 -1.864
C 0.776 -0.182 -0.967
O -0.358 -0.638 -1.446
C -0.624 -0.294 0.743
C -2.026 0.078 0.505
C -0.296 -1.601 1.350
C 0.409 0.663 0.557
O -0.025 1.975 0.381
H 1.842 0.189 -2.748
H 2.453 1.156 -1.390
H 0.912 1.572 -2.206
H 1.459 -0.923 -0.510
H -2.079 0.697 -0.387
H -2.353 0.689 1.354
H -2.660 -0.796 0.404
H 0.759 -1.846 1.242
H -0.508 -1.522 2.422
H -0.915 -2.388 0.931
H 1.287 0.562 1.194
H 0.485 2.368 -0.332

Product (Å), 3.3 kcal/mol from the start
C 0.292 0.229 -2.473
C 0.372 -1.079 -1.754
O -0.562 -1.833 -1.602
C -0.185 0.133 1.144
C -1.481 0.660 0.614
C -0.208 -1.223 1.777
C 0.959 0.811 1.053
O 1.037 2.033 0.420
H 1.005 0.228 -3.299
H 0.582 1.031 -1.793
H -0.713 0.397 -2.849
H 1.365 -1.344 -1.352
H -1.372 1.657 0.193
H -2.226 0.699 1.411
H -1.872 -0.009 -0.156
H 0.775 -1.514 2.145
H -0.906 -1.247 2.616
H -0.541 -1.971 1.056
H 1.891 0.418 1.441
H 1.875 2.440 0.640

Changing bonds at start, saddle and product (Å; atoms numbered as listed): C2–C7 1.54, 1.78, 3.43; O3–C4 1.46, 2.23, 3.40


O/C(=C\P)COCCCl → C=C(O)CP.O=CCCl

Start (Å)
O 1.571 0.187 -0.476
C 0.630 0.984 0.097
C 0.369 2.199 -0.392
P 1.140 2.880 -1.886
C -0.001 0.416 1.337
O -0.225 -0.977 1.201
C -1.246 -1.282 0.274
C -1.189 -2.759 -0.010
Cl 0.312 -3.183 -0.877
H 1.456 -0.708 -0.130
H -0.397 2.783 0.100
H 1.396 4.168 -1.364
H 2.451 2.412 -1.658
H -0.927 0.951 1.566
H 0.682 0.513 2.179
H -1.116 -0.713 -0.651
H -2.225 -1.037 0.698
H -1.196 -3.331 0.914
H -2.019 -3.060 -0.641

Saddle point (Å), 54.0 kcal/mol above the start
O 2.114 0.413 0.252
C 0.910 0.903 0.667
C -0.005 1.319 -0.318
P 0.346 1.521 -2.108
C 0.391 0.628 1.911
O -0.711 -0.987 1.468
C -1.338 -0.882 0.342
C -1.128 -1.968 -0.699
Cl 0.579 -2.111 -1.191
H 2.421 -0.240 0.886
H -0.790 1.973 0.048
H 0.931 2.805 -2.004
H 1.577 0.843 -2.124
H -0.478 1.171 2.241
H 0.986 0.152 2.676
H -0.825 0.157 -0.266
H -2.392 -0.564 0.393
H -1.417 -2.936 -0.298
H -1.707 -1.752 -1.594

Product (Å), 5.9 kcal/mol from the start
O 2.437 0.223 0.499
C 1.575 1.052 1.159
C 0.169 0.778 0.769
P -0.276 1.329 -0.948
C 1.967 1.981 2.025
O -2.334 -1.224 0.347
C -2.659 -1.678 -0.715
C -1.762 -2.421 -1.667
Cl -0.075 -2.440 -1.171
H 3.335 0.438 0.765
H -0.512 1.276 1.455
H 0.074 2.687 -0.772
H 0.934 0.979 -1.577
H 1.238 2.612 2.507
H 3.010 2.129 2.264
H -0.030 -0.291 0.816
H -3.694 -1.590 -1.082
H -2.107 -3.449 -1.750
H -1.823 -1.950 -2.644

Changing bonds at start, saddle and product (Å; atoms numbered as listed): C5–O6 1.42, 2.01, 5.62; C7–H16 1.09, 1.31, 3.34; C3–H16 3.28, 1.42, 1.09